Calculated relative energies of isomers, kJ/mol (electronic energies, gas phase; best shapes found; machine-learned potential, ±2 kJ/mol)

CCC(C)(F)C(N)=S < CC[C@@]1(C)S[C@]1(N)F < CC/C(C)=C(\N)SF
0, 77, 145